Calculated reactions, lowest barriers found (electronic energies, gas phase; reactants and products apart; closed-shell steps only)

From O/C=C1/CC1=C=CBr
* O=CC1=C(/C=C\Br)C1, activation energy 127 ± 2 kJ/mol   ΔE -69 ± 2 kJ/mol
* C#CC1=C(C(O)Br)C1, activation energy 171 ± 2 kJ/mol   ΔE 20 ± 2 kJ/mol
* C=C(C#CCBr)C=O, activation energy 207 ± 3 kJ/mol   ΔE -144 ± 2 kJ/mol
* OCC1=C(C#CBr)C1, activation energy 278 ± 2 kJ/mol   ΔE 61 ± 2 kJ/mol
From CN(C)C[NH2+][B-](F)(F)F
* C[NH+](C)CN[B-](F)(F)F, activation energy 142 ± 3 kJ/mol   ΔE 50 ± 3 kJ/mol
* CN(C)CNB(F)F.F, activation energy 179 ± 3 kJ/mol   ΔE 128 ± 3 kJ/mol
* C=[N+](C)CN[B-](F)(F)F.[H][H], activation energy 287 ± 3 kJ/mol   ΔE 217 ± 3 kJ/mol
From C=C=C1NC1O.S=c1ncccs1
* C=C(C1=N[C@H]1O)[C@H]1C=CSC(=S)N1, activation energy 48 ± 4 kJ/mol   ΔE -199 ± 4 kJ/mol
* C=C(C1=N[C@H]1O)[C@@]1(S)N=CC=CS1, activation energy 67 ± 4 kJ/mol   ΔE -137 ± 4 kJ/mol
From COC(Cl)C(=N)CS
* CO[C@H](Cl)[C@]1(N)CS1, activation energy 241 ± 2 kJ/mol   ΔE 9 ± 2 kJ/mol
* CO/C(Cl)=C(/N)CS, activation energy 289 ± 2 kJ/mol   ΔE 14 ± 2 kJ/mol
* CCl.N=C(C=O)CS, activation energy 328 ± 2 kJ/mol   ΔE 31 ± 2 kJ/mol
* COC(Cl)C#N.CS, activation energy 442 ± 2 kJ/mol   ΔE 67 ± 2 kJ/mol
* C=S.COC(Cl)C=N, activation energy 465 ± 2 kJ/mol   ΔE 135 ± 2 kJ/mol
From C/N=C1/C=CO1.NSN=S
* C=NC1(SNSN)C=CO1, activation energy 107 ± 3 kJ/mol   ΔE -77 ± 3 kJ/mol
From CCC(C)(C)Br
* Br.C=C(C)CC, activation energy 194 ± 2 kJ/mol   ΔE 97 ± 2 kJ/mol
* Br.CC=C(C)C, activation energy 195 ± 2 kJ/mol   ΔE 92 ± 2 kJ/mol
* CC(C)C(C)Br, activation energy 245 ± 2 kJ/mol   ΔE 7 ± 2 kJ/mol
* CCC(C)CBr, activation energy 264 ± 2 kJ/mol   ΔE 17 ± 2 kJ/mol
* CC(C)(C)CBr, activation energy 265 ± 2 kJ/mol   ΔE 6 ± 2 kJ/mol
From C=C(CC(O)=S)P(C)O
* C=C(CC(=O)S)P(C)O, activation energy 126 ± 3 kJ/mol   ΔE -12 ± 3 kJ/mol
* C=C(C)P(C)O.O=C=S, activation energy 142 ± 3 kJ/mol   ΔE -41 ± 3 kJ/mol
* CP(O)C1=CC(O)SC1, activation energy 278 ± 3 kJ/mol   ΔE -17 ± 3 kJ/mol
* CP(O)C1COC(=S)C1, activation energy 291 ± 3 kJ/mol   ΔE -30 ± 3 kJ/mol
* CP(O)C1C=C(O)SC1, activation energy 302 ± 3 kJ/mol   ΔE -11 ± 3 kJ/mol
From C#CN1CC=CSC1=C
* [C-]1=CCC2=[N+]1CC=CS2, activation energy 140 ± 3 kJ/mol   ΔE 10 ± 3 kJ/mol
* C=CC1C=C=NC(=C)S1, activation energy 177 ± 3 kJ/mol   ΔE 25 ± 3 kJ/mol
* C#C/N=C1\CC(C=C)S1, activation energy 210 ± 9 kJ/mol   ΔE -4 ± 3 kJ/mol
* C#CN=C=C.C=CC=S, activation energy 231 ± 3 kJ/mol   ΔE 169 ± 3 kJ/mol
From CCC(O)(CF)CCl
* CCCC(=O)CF.Cl, activation energy 259 ± 2 kJ/mol   ΔE 36 ± 2 kJ/mol
* CCC(Cl)(CO)CF, activation energy 262 ± 2 kJ/mol   ΔE 5 ± 2 kJ/mol
* CC/C(=C/Cl)CF.O, activation energy 304 ± 2 kJ/mol   ΔE 72 ± 2 kJ/mol
* CC/C(=C\F)CCl.O, activation energy 315 ± 2 kJ/mol   ΔE 72 ± 2 kJ/mol
* CC/C(=C\Cl)CF.O, activation energy 316 ± 2 kJ/mol   ΔE 69 ± 2 kJ/mol
* C/C=C(/CF)CCl.O, activation energy 316 ± 2 kJ/mol   ΔE 71 ± 2 kJ/mol
* C/C=C(\CF)CCl.O, activation energy 318 ± 2 kJ/mol   ΔE 68 ± 2 kJ/mol
* CCC(=O)CCl.CF, activation energy 378 ± 2 kJ/mol   ΔE 68 ± 2 kJ/mol
* CC.O=C(CF)CCl, activation energy 383 ± 2 kJ/mol   ΔE 77 ± 2 kJ/mol
* CCC(=O)CF.CCl, activation energy 398 ± 2 kJ/mol   ΔE 61 ± 2 kJ/mol
From CCN(C)SC=O
* C/C=N/C.OC=S, activation energy 228 ± 2 kJ/mol   ΔE 36 ± 2 kJ/mol
* C=NCC.OC=S, activation energy 235 ± 2 kJ/mol   ΔE 52 ± 2 kJ/mol
* C/C=N\C.OC=S, activation energy 241 ± 2 kJ/mol   ΔE 51 ± 2 kJ/mol
* C=C.CNSC=O, activation energy 314 ± 2 kJ/mol   ΔE 89 ± 2 kJ/mol
From C=C=C(C)C(N)N
* CC#CC.N=CN, activation energy 198 ± 2 kJ/mol   ΔE 31 ± 2 kJ/mol
* C=C=C(C)C=N.N, activation energy 235 ± 2 kJ/mol   ΔE 38 ± 2 kJ/mol
* CC1=C(C)C(N)N1, activation energy 297 ± 9 kJ/mol   ΔE -27 ± 2 kJ/mol
From CC#C/C(C)=C(\C)C(C)Cl
* C=C(C#CC)/C(C)=C\C.Cl, activation energy 200 ± 3 kJ/mol   ΔE 85 ± 3 kJ/mol